Computed reactions, easiest found (electronic energies, gas phase; products apart)

reaction, reaction energy, barrier (kcal/mol)
C=C(S)C(=C=O)CSN -> NSCC1=C(S)CC1=O | -5 ± 1 | 24 ± 1
C=C(S)C(=C=O)CSN -> C=C1SC1(C=O)CSN | 7 ± 1 | 42 ± 2
C=C(S)C(=C=O)CSN -> CC(=S)C(=C=O)CSN | -10 ± 1 | 50 ± 1
C=C(S)C(=C=O)CSN -> CC1(S)NSCC1=C=O | -6 ± 1 | 52 ± 2
C=C(S)C(=C=O)CSN -> C=C(S)C(=C=O)C=S.N | 5 ± 1 | 53 ± 1
C=C(S)C(=C=O)CSN -> C=C(S)C1CSNC1=O | -26 ± 1 | 54 ± 1